Ring opening: 15 computed examples (electronic energies, gas phase; closed-shell steps only)

reaction energy, barrier in kcal/mol
CC1=C(O)ON1C → C/N=C(\C)C(=O)O: -76.5 ± 0.5, 14.7 ± 2.1
COC1=C(C)C(C)N1C → C/C=C(C)/C(=N/C)OC: -15.7 ± 0.7, 29.2 ± 0.7
CC[C@@]1(N)C(CN=O)=C[C@@H]1O → CC/C(N)=C(/C=C/O)CN=O: -11.2 ± 0.8, 32.8 ± 0.8
C=C(S)C(=C)[C@@H]1C=C(Br)[C@@H]1C → C=C(S)C(=C)/C=C/C(Br)=C\C: -10.5 ± 0.8, 33.1 ± 0.8
N=CC1=C(N)C(=O)C1Cl → N=C/C(=C\Cl)C(N)=C=O: 13.1 ± 0.6, 33.8 ± 0.6
C=CCC1CC=N1 → C=CC/C=N/C=C: -7.0 ± 0.5, 33.8 ± 0.5
CC1=C(F)C(C)C1 → C=C(C)/C(F)=C/C: -9.1 ± 0.5, 35.5 ± 0.5
CC1=COCC(O)=N1 → C=C(O)/N=C(/C)C=O: 13.1 ± 0.6, 39.0 ± 0.6
CSC1(Cl)CNO1 → C/[S+]=C(\Cl)CN[O-]: 22.3 ± 2.1, 39.4 ± 2.1
CC[C@@H]1N=N[C@@]1(O)Br → CC/C=N\N=C(\O)Br: -14.3 ± 0.6, 41.1 ± 0.6
BCCC1C=CC1=C → BCC/C=C/C=C=C: 7.3 ± 0.6, 42.5 ± 0.6
COC1=C(C)C(C)N1C → C/C=C(C)\C(=N/C)OC: -21.4 ± 0.6, 43.4 ± 0.7
CCC(=N)CNC1O[SiH2]1 → CCC(=N)C/[NH+]=C/O[SiH2-]: 11.8 ± 0.6, 45.5 ± 2.1
CC1NCNC(=C=O)O1 → CC([O-])NC[NH+]=C=C=O: 61.7 ± 0.6, 69.0 ± 2.1
CN1NC2N/C(=N\F)C2=CP1 → CN1N/C=[NH+]\C([N-]F)=C=CP1: 63.3 ± 2.2, 70.8 ± 2.1